Loss of ketene, calculated (gas phase, electronic energies; products apart; closed-shell steps only; machine-learned potential, ±3 kJ/mol)

(reaction energy, barrier; kJ/mol)
- CC(=O)C(=C=C=S)/C(C)=N\N → C/C(C#CC=S)=N/N.C=C=O: 122, 319
- CC(=O)OC1C=CC=CC=C1 → C=C=O.OC1C=CC=CC=C1: 165, 324
- C=C([SiH3])OC(C)=O → C=C=O.CC(=O)[SiH3]: 138, 291
- C=C(O)N(/C=C(/C)N)CO → C=C=O.CC(N)/C=N\CO: 103, 221
- CC(=O)NC(N)=S → C=C=O.N=C(N)S: 222, 298
- CC(=O)CNC(=S)NC(C)(C)C → C=C=O.CNC(=S)NC(C)(C)C: 132, 385
- C=C(C)OC(=C)F → C=C(C)F.C=C=O: 34, 296
- C#COC/C(F)=C(\O)CO → C=C(F)C(=O)CO.C=C=O: -138, 90
- C=C(O)C(C)(N)[Si](C)(N)N → C=C=O.CC(N)[Si](C)(N)N: 88, 360
- CC(=O)NC(=S)NC#N → C=C=O.N#CNC(=N)S: 212, 279
- CC(=O)NC(=S)NO → C=C=O.N=C(S)NO: 221, 309